Easiest reactions found, calculated (gas phase, no zero-point energy; ±0.018 eV)

Reactant: NC1(Br)C=CC1
Product: C=C/C=C(/N)Br
Barrier: 1.57 eV
Reaction energy: -0.40 eV

Reactant: NC1(Br)C=CC1
Product: C=C/C=C(\N)Br
Barrier: 1.69 eV
Reaction energy: -0.38 eV